[R]c1ccco1 with borane (addition): calculated barriers against R (gas phase, electronic energies; relative to separate molecules; lowest routes found; ±3 kJ/mol)

R = trifluoromethyl: B.FC(F)(F)c1ccco1 → B[C@H]1C=C[C@H](C(F)(F)F)O1

barrier, kJ/mol
B.N#Cc1ccco1 → B[C@H]1C=C[C@H](C#N)O1: 124
B.Sc1ccco1 → B[C@H]1C=C[C@H](S)O1: 87
B.CP(C)c1ccco1 → B[C@H]1C=C[C@H](P(C)C)O1: 90
B.c1ccoc1 → BC1C=CCO1: 100
B.CC(C)c1ccco1 → B[C@H]1C=C[C@H](C(C)C)O1: 84
B.Fc1ccco1 → B[C@H]1C=C[C@H](F)O1: 70
B.C=C(C)c1ccco1 → B[C@H]1C=C[C@H](C(=C)C)O1: 96
B.Clc1ccco1 → B[C@H]1C=C[C@H](Cl)O1: 91
B.c1coc(C2CCC2)c1 → B[C@H]1C=C[C@H](C2CCC2)O1: 85
B.FC(F)(F)c1ccco1 → B[C@H]1C=C[C@H](C(F)(F)F)O1: 113